Loss of ammonia: 6 computed examples (gas phase, no zero-point energy; products apart, ions in contact; closed-shell steps only; from a machine-learned potential, ±0.6 kcal/mol)

(barrier, reaction energy; kcal/mol)
C[C@@]1(Cl)CN[C@@]1(C)N | CC1=NCC1(C)Cl.N | 62 | 14
CC[C@@H](CC(=N)N)[C@@H](C)OC | CC[C@@H](CC#N)[C@@H](C)OC.N | 67 | 9
CC1=CC[C@@](C)(N)[C@@H]1O | C=C1CC=C(C)C1O.N | 71 | 17
CC(C)(N)NO | C=C(C)NO.N | 77 | 19
C[C@@H](N)C1=COCC[C@]1(C)O | C=CC1=COCCC1(C)O.N | 78 | 18
N#CC/C([O-])=C/CCN | C=C/C=C(\[O-])CC#N.N | 97 | 1